Calculated reactions, lowest barriers found (gas phase, no zero-point energy; reactants and products apart; machine-learned potential)

O[C@@H]1CC(=S)[C@@H](F)CO1
1. C=C(S)C(F)COC=O; barrier 29 ± 1 kcal/mol   energy change -1 ± 1 kcal/mol
2. O=CCC(=S)C(F)CO; barrier 50 ± 1 kcal/mol   energy change 9 ± 1 kcal/mol
3. F[C@H]1CO[C@H]2C[C@]1(S)O2; barrier 59 ± 1 kcal/mol   energy change 17 ± 1 kcal/mol
4. FC1COC=CC1=S.O; barrier 61 ± 1 kcal/mol   energy change 12 ± 1 kcal/mol  (loss of water)
5. F.OC1CC(=S)C=CO1; barrier 66 ± 1 kcal/mol   energy change 1 ± 1 kcal/mol  (loss of hydrogen fluoride)


CC(N)(F)N(N)P(=[NH2+])=C(F)[S-]
1. CC(=N)N(N)P(=[NH2+])=C(F)[S-].F; barrier 39 ± 1 kcal/mol   energy change 7 ± 1 kcal/mol  (loss of hydrogen fluoride)
2. CC(N)(F)NN.[NH+]#P=C(F)[S-]; barrier 60 ± 1 kcal/mol   energy change 37 ± 1 kcal/mol
3. CC(=N)NN.NP1SC1(F)F; barrier 60 ± 1 kcal/mol   energy change 14 ± 1 kcal/mol
4. CC(=N)[NH+](N)P(N)(F)=C(F)[S-]; barrier 60 ± 1 kcal/mol   energy change 21 ± 1 kcal/mol


O=C(CO)CF.SC1=CCO1
1. OC[C@@H](CF)O[C@@]1(S)C=CO1; barrier 47 ± 1 kcal/mol   energy change -6 ± 1 kcal/mol  (addition)


C/C(O)=C(\Br)C#CCl
1. CC(=O)C(Br)=C=CCl; barrier 37 ± 1 kcal/mol   energy change -11 ± 1 kcal/mol  ([1,5] hydrogen shift)
2. CC(O)=C=C=C(Cl)Br; barrier 64 ± 1 kcal/mol   energy change 8 ± 1 kcal/mol  ([1,3] shift of a group)
3. C=C(O)C(Br)=C=CCl; barrier 72 ± 1 kcal/mol   energy change 0 ± 1 kcal/mol  ([1,5] hydrogen shift)


N[C@]1(Cl)CC=C=CN[C@@]1(N)O
1. N[C@]1(Cl)CC=C=C[N-][C@@]1([NH3+])O; barrier 42 ± 1 kcal/mol   energy change 31 ± 1 kcal/mol  ([1,3] hydrogen shift)
2. N.NC1(Cl)CC=C=CNC1=O; barrier 42 ± 1 kcal/mol   energy change -1 ± 1 kcal/mol  (loss of ammonia)
3. N=C/C=C\CC(N)(Cl)C(N)=O; barrier 43 ± 1 kcal/mol   energy change -39 ± 1 kcal/mol
4. N=C(O)C(N)(Cl)CC=C=CN; barrier 52 ± 1 kcal/mol   energy change -10 ± 1 kcal/mol
5. N=C1NC=C=CCC1(N)Cl.O; barrier 55 ± 1 kcal/mol   energy change 7 ± 1 kcal/mol  (loss of water)


C=C(C)C(N)C#CF
1. C=C(C)C1[C-]=C(F)[NH2+]1; barrier 45 ± 1 kcal/mol   energy change 36 ± 1 kcal/mol  (ring closure (ring of 4))
2. C[C@@]12CC(F)=C1[C@H]2N; barrier 50 ± 1 kcal/mol   energy change 17 ± 1 kcal/mol
3. C=C(C)/C(N)=C/[C]F; barrier 52 ± 1 kcal/mol   energy change -2 ± 1 kcal/mol  ([1,2] hydrogen shift)
4. C[C@@]12CC(F)=C1[C@@H]2N; barrier 55 ± 2 kcal/mol   energy change 18 ± 1 kcal/mol